Calculated reactions, lowest barriers found (gas phase, electronic energies; relative to separate molecules; products apart, ions in contact; closed-shell steps only; from a machine-learned potential, ±2 kJ/mol)

**CC1(N)OCC=C1S**

| product | barrier (kJ/mol) | reaction energy (kJ/mol) |
|---|---|---|
| CC(=N)/C(S)=C\CO | 227 | 58 |
| CC1(N)OCCC1=S | 236 | 6 |
| C=C(N)/C(S)=C\CO | 241 | 68 |
| Cc1occc1S.N | 248 | 14 |
| C[C@@]12N[C@]1(S)CCO2 | 318 | 61 |
| C=C1OCC=C1S.N | 327 | 77 |

**C=C1O[C@@H]2C[C@H]12.OC1(Cl)BS1**

| product | barrier (kJ/mol) | reaction energy (kJ/mol) |
|---|---|---|
| CC1=[O+][C@@H]2C[C@H]12.O=C(Cl)B[S-] | 37 | -20 |

**COSC.CP(C)C=C=O**

| product | barrier (kJ/mol) | reaction energy (kJ/mol) |
|---|---|---|
| CSOCC(=O)CP(C)C | 259 | -95 |
| COSCC(=O)CP(C)C | 274 | -98 |